Isomers by computed energy, kcal/mol (electronic energies, gas phase; best shapes found; ±0.6 kcal/mol)

Cc1cnn(C)c1CO < COc1c(C)cnn1C < C=NC1(/C(C)=C\N)CO1 < CC1=CNN(C)C12CO2 < Cc1c[nH][n+](C)c1C[O-]
0, 11, 34, 47, 52

OB(O)C[C@@H]1OC[C@H]2C[C@H]21 < CC/C=C/O/C=C/B(O)O < C=C(C)CO/C=C/B(O)O ≈ C=CCCO/C=C/B(O)O < OB(O)/C=C/OCC1CC1
0, 10, 11, 11, 17

COCC1COC=C(C)O1 < COC/C=C/OCC(C)=O < C=C(C)OC(C=O)COC
0, 3, 5

C[C@]12CCC(=O)[C@H](C1)C2 < C=C[C@@]12CC[C@]1(C)CO2 < CC12CC=C(CC1)OC2
0, 41, 60